Isomers, calculated energies in kcal/mol (gas phase, no zero-point energy; best shapes found; from a machine-learned potential, ±0.4 kcal/mol)

C/C=C(N)\C=C\C(C)=N < CC(=N)[C@H]1C=C(N)[C@H]1C < CCC(C=C=N)C(C)=N
0.0, 8.6, 11.8

CC1(C=O)COC(=O)C1 < CC1(C)COC(=O)C1=O < C/C(=C\O)CC(=O)C=O < CC1(CO)CC(=O)C1=O < CC(C=O)(C=C=O)CO < C[C@]12CO[C@](O)(C1)C2=O < C=C(CO)CC(O)=C=O
0.0, 1.8, 27.4, 29.3, 30.4, 36.6, 51.7